[1,3] shift of a group: 10 computed examples (gas phase, no zero-point energy; closed-shell steps only; ±0.5 kcal/mol)

reaction energy in kcal/mol
COC1=C(O)CC=N1 → C[N+]1=CCC(O)=C1[O-]: +5
CC(C)=C1NN1C → CN1C(=N)C1(C)C: -23
CC#CC(C)OC(Cl)Cl → CC=C=C(C)OC(Cl)Cl: +1
CC(=S)C(Br)=C=O → CC(=O)C(Br)=C=S: +1
N=CC(=O)SC(=O)Br → N=CC(=S)OC(=O)Br: +9
FC1SNC(Cl)=C1Br → N=C(Cl)[C@]1(Br)S[C@@H]1F: +3
C=N/C(=C/C)CN → C=NC(=C)C(C)N: -2
CC(=C=S)[C@H]1C[C@@H](C)O1 → CC1=CCC(C)OC1=S: -38
C#CCC(F)=S → C=C=CC(F)=S: -6
NSC1=CC1SN → NSC1(SN)C=C1: +3